Computed reactions, easiest found (gas phase, electronic energies; reactants and products apart; machine-learned potential, ±0.8 kcal/mol)

**C/N=N/C(=O)Cl.O[C@H]1[C@H]2O[C@@H]12**
1. CN(/N=C(\O)Cl)O[C@@H]1[C@@H]2O[C@@H]21; ΔE +19.6 kcal/mol, Ea = 35.9 kcal/mol  (addition)
**C=C1CC1=C=O.CC1=C(Cl)PC1**
1. C[C@@]12CP[C@]1(Cl)C(=O)C1=C(C1)C2; ΔE -28.6 kcal/mol, Ea = 27.9 kcal/mol  ([4+2] cycloaddition)
**C=C(Cl)CO.C=C(N)N1CP1**
1. CC(Cl)(CO)CC(=N)N1CP1; ΔE -34.7 kcal/mol, Ea = 27.3 kcal/mol  (addition)
2. N=C(CCC(Cl)CO)N1CP1; ΔE -33.8 kcal/mol, Ea = 31.7 kcal/mol  (addition)
3. C=C(Cl)CO.CC(=N)N1CP1; ΔE -7.3 kcal/mol, Ea = 76.7 kcal/mol  (hydrogen shift, carried by another molecule)